Loss of formaldehyde, calculated (electronic energies, gas phase; products apart; closed-shell steps only)

(barrier, reaction energy; kcal/mol)
CCC(O)OCCCO>>C=O.CCOC(O)CC  94.6 ± 0.4  +17.8 ± 0.4
N=C(F)CCO>>C=C(N)F.C=O  47.1 ± 0.4  +28.6 ± 0.4
COC(=S)C(=C(C)C)C(C)N>>C=O.CC(C)C(=C=S)C(C)N  64.9 ± 0.8  +27.2 ± 0.8
NOCC[SiH2]CCO>>C=O.C[SiH2]CCON  88.0 ± 0.6  +15.9 ± 0.6
C=CC(CO)C(C)C>>C/C=C/C(C)C.C=O  44.6 ± 0.3  +17.4 ± 0.3
C[C@@H]1C=C[C@@H](F)[C@]1(C)C=O>>C=O.CC1=C(F)C=CC1C  68.1 ± 0.7  +25.3 ± 0.7
OCCC(F)CCO>>C=O.CC(F)CCO  95.0 ± 0.6  +18.1 ± 0.6
CCO[Si](C)(C)OC>>C=O.CCO[SiH](C)C  78.1 ± 0.6  +54.1 ± 0.6
C=C/C(=C/N)OC>>C=O.CC=C=CN  63.9 ± 0.5  +29.1 ± 0.5
C=C(Cl)C(C)(C[SiH3])OC>>C/C(Cl)=C(/C)C[SiH3].C=O  44.9 ± 0.7  +7.1 ± 0.6
CCN(C)C(C)(C)CCCO>>C=O.CCN(C)C(C)(C)CC  93.2 ± 0.8  +18.5 ± 0.8
C=C(Cl)C(C)(C[SiH3])OC>>C/C(Cl)=C(\C)C[SiH3].C=O  45.5 ± 0.7  +6.6 ± 0.7
C=C(O)N(CO)CCF>>C=C(O)NCCF.C=O  46.4 ± 0.6  +18.4 ± 0.6
CO/C(C=O)=C\C(C)N>>C=O.CC(N)C=C=CO  74.5 ± 0.7  +35.5 ± 0.6